Lowest calculated barriers found (gas phase, no zero-point energy; relative to separate molecules; closed-shell steps only; ±0.7 kcal/mol)

CN[C@H]1[C@H](C)[C@H]1O

| product | reaction energy (kcal/mol) | barrier (kcal/mol) |
|---|---|---|
| CCC(O)/C=N/C | -17.1 | 53.2 |

C/C(N)=C(\C)P.NC1CCCP1

| product | reaction energy (kcal/mol) | barrier (kcal/mol) |
|---|---|---|
| C[C@H](P)[C@@](C)(N)N[C@H]1CCCP1 | -12.2 | 55.7 |